Isomers, calculated energies in eV (electronic energies, gas phase; best shapes found; machine-learned potential, ±0.04 eV)

| isomer | energy |
|---|---|
| COc1ccc(/C=N/CC2CC2)cc1 | 0.00 |
| COc1ccc([C@H]2N[C@@H]2C2CC2)cc1 | 0.57 |
| COc1ccc(/C=[NH+]/[CH-]C2CC2)cc1 | 1.26 |